Calculated reaction path (electronic energies, gas phase; ±0.03 eV)

COC1(N)CCOCO1 → COC(=N)CCOCO

20
reactant, positions in Å
C -0.81 -0.24 2.23
O 0.13 0.22 1.27
C 0.28 -0.60 0.15
N 0.58 -1.95 0.52
C 1.39 0.01 -0.69
C 0.93 1.34 -1.26
O -0.28 1.16 -1.98
C -1.26 0.66 -1.13
O -0.93 -0.61 -0.62
H -0.42 -1.12 2.75
H -0.95 0.56 2.94
H -1.77 -0.48 1.76
H -0.25 -2.40 0.86
H 0.87 -2.46 -0.31
H 1.62 -0.67 -1.50
H 2.27 0.14 -0.06
H 0.79 2.07 -0.46
H 1.66 1.73 -1.97
H -1.42 1.36 -0.29
H -2.17 0.53 -1.71

20
transition state, 1.94 eV above the reactant
C -0.19 -0.42 2.68
O 0.68 0.06 1.64
C 0.68 -0.58 0.50
N 0.25 -1.83 0.35
C 1.42 0.11 -0.58
C 0.67 1.30 -1.22
O -0.19 0.92 -2.25
C -1.47 0.45 -1.73
O -1.32 -0.43 -0.73
H 0.18 -1.35 3.09
H -0.19 0.35 3.44
H -1.20 -0.54 2.27
H -0.25 -2.21 1.14
H -0.41 -1.69 -0.50
H 1.66 -0.60 -1.36
H 2.35 0.48 -0.13
H 0.14 1.87 -0.44
H 1.42 1.95 -1.67
H -2.01 1.36 -1.40
H -1.96 0.05 -2.62

20
product, +0.28 eV relative to the reactant
C -0.23 -0.54 2.61
O 0.60 0.04 1.62
C 0.87 -0.71 0.53
N 0.54 -1.93 0.33
C 1.61 0.09 -0.49
C 0.75 1.16 -1.15
O -0.15 0.60 -2.10
C -1.49 0.62 -1.74
O -1.76 -0.18 -0.61
H 0.23 -1.42 3.04
H -0.36 0.22 3.37
H -1.20 -0.80 2.18
H 0.04 -2.32 1.12
H -1.37 -1.04 -0.77
H 2.00 -0.58 -1.25
H 2.44 0.59 0.01
H 0.19 1.73 -0.40
H 1.39 1.85 -1.70
H -1.82 1.62 -1.47
H -2.03 0.26 -2.62

Bond lengths, start to saddle to product (Å; atoms in order): C3–O9 1.43, 2.36, 2.92; N4–H14 1.01, 1.09, 2.38; O9–H14 2.60, 1.57, 0.96